Substitution at carbon: 4 computed examples (electronic energies, gas phase; relative to separate molecules; products in contact; closed-shell steps only; from a machine-learned potential)

(barrier, reaction energy; kcal/mol)
C/C=C\Br.CNC>>C/C=C\[NH+](C)C.[Br-]  32.6 ± 0.5  4.6 ± 0.6
C/C=C/CCl.NO>>C/C=C/C[NH2+]O.[Cl-]  48.8 ± 0.5  -12.4 ± 0.5
C/C=C\[N+](=O)[O-].CS>>C/C=C\[N+](=O)OC.[SH-]  63.3 ± 2.1  50.0 ± 2.1
C=C(C)C(F)(F)F.CN(C)C>>C=C(C)C(F)(F)[N+](C)(C)C.[F-]  71.2 ± 0.8  35.6 ± 0.8